Lowest calculated barriers found (gas phase, no zero-point energy; reactants and products apart; ±0.6 kcal/mol)

{"reactant": "CB(C)/C=C/O.CN1C2=NN21", "reactions_kcal_mol": [{"product": "C[B-](C)=CC(O)N1[N+]#CN1C", "barrier": 15.3, "reaction_energy": 14.1}]}


{"reactant": "C=C(CC=N)/C(O)=C\\C", "reactions_kcal_mol": [{"product": "C=C/C(O)=C(\\C)CC=N", "barrier": 41.9, "reaction_energy": 0.9, "type": "[1,5] hydrogen shift"}, {"product": "C#N.C=C(C)/C(O)=C\\C", "barrier": 45.8, "reaction_energy": 12.2, "type": "loss of hydrogen cyanide"}, {"product": "C=C1CCNC(C)C1=O", "barrier": 61.2, "reaction_energy": -16.5}, {"product": "C/C=C(/O)C1(C)CC=N1", "barrier": 95.0, "reaction_energy": 8.7}]}


{"reactant": "N=C(CC(N)N)N=C=O", "reactions_kcal_mol": [{"product": "N=C(N)C/C(N)=N\\C=O", "barrier": 34.3, "reaction_energy": -11.0}, {"product": "N#CCC(N)N.N=C=O", "barrier": 50.4, "reaction_energy": 4.4, "type": "loss of isocyanic acid"}, {"product": "N=C1CC(N)NC(=O)N1", "barrier": 53.7, "reaction_energy": -26.0}, {"product": "NC1=NC(=O)NC(N)C1", "barrier": 55.2, "reaction_energy": -20.9}, {"product": "N.N=CCC(=N)N=C=O", "barrier": 56.3, "reaction_energy": 14.1, "type": "loss of ammonia"}, {"product": "N[C@@H]1C[C@@](N)(N=C=O)N1", "barrier": 58.7, "reaction_energy": 10.2}, {"product": "NC(N)C1N/C1=N/C=O", "barrier": 80.4, "reaction_energy": 40.6}]}